Lowest calculated barriers found (gas phase, no zero-point energy; reactants and products apart; closed-shell steps only; from a machine-learned potential)

# C[C@H](N)C#C[C@@H](N)O

| product | reaction energy (kJ/mol) | barrier (kJ/mol) |
|---|---|---|
| CC(N)C#CC=O.N | +41 ± 2 | 179 ± 2 |
| CC(N)C#CC=N.O | +43 ± 2 | 223 ± 2 |
| C#CC(C)N.NC=O | -2 ± 2 | 240 ± 2 |
| CC([NH3+])C#C[C-](N)O | +243 ± 2 | 265 ± 2 |
| CC(N)=C=C=CN.O | +58 ± 2 | 286 ± 2 |
| C#CC(C)N.N=CO | +43 ± 2 | 303 ± 2 |
| C=CC#CC(N)O.N | +63 ± 2 | 306 ± 2 |
| C[C@H](N)/C=C1/O[C@@H]1N | +8 ± 2 | 313 ± 2 |

---

# N[C@]1(Cl)[C@H]2C[C@]1(SN=O)S2

| product | reaction energy (kJ/mol) | barrier (kJ/mol) |
|---|---|---|
| N[C@@]1(Cl)C(=S)C[C@H]1SN=O | -87 ± 3 | 71 ± 3 |
| N[C@@](Cl)(N=O)[C@H]1CC(=S)S1 | -131 ± 3 | 87 ± 3 |
| N[C@@]1(Cl)C(=S)S[C@@H]1CN=O | -124 ± 3 | 137 ± 3 |

---

# BrC1=C2[CH-][S+]12.Br[C@]12C[C@H]1CO2

| product | reaction energy (kJ/mol) | barrier (kJ/mol) |
|---|---|---|
| BrC1=[S+][CH-][C@]12C[C@H]1CO[C@]12Br | -331 ± 3 | 24 ± 3 |

---

# CC1(N=S)CSS1

| product | reaction energy (kJ/mol) | barrier (kJ/mol) |
|---|---|---|
| CC1=NSS(=S)C1 | -115 ± 9 | 45 ± 9 |
| C=S.CC1=NSS1 | +15 ± 9 | 110 ± 9 |

---

# CC(N=S)C(=O)Br

| product | reaction energy (kJ/mol) | barrier (kJ/mol) |
|---|---|---|
| Br.CC(=C=O)N=S | +72 ± 9 | 176 ± 9 |
| C/C(=N/S)C(=O)Br | -69 ± 9 | 197 ± 9 |
| CC1=NSOC1Br | -62 ± 9 | 208 ± 9 |
| CC1(Br)C=NSO1 | -56 ± 9 | 222 ± 9 |
| CC1=NSC1(O)Br | -13 ± 9 | 254 ± 9 |

---

# C[C@H]1CC[C@@H](C)N1C#N

| product | reaction energy (kJ/mol) | barrier (kJ/mol) |
|---|---|---|
| C=CCCC(C)N=C=N | +89 ± 3 | 214 ± 3 |
| C=CCCC(C)NC#N | +71 ± 3 | 302 ± 3 |
| C/C=C/CC(C)N=C=N | +81 ± 3 | 304 ± 3 |
| C/C=C\CC(C)N=C=N | +80 ± 3 | 340 ± 3 |
| C/C=C/CC(C)NC#N | +55 ± 3 | 371 ± 3 |

---

# C=C1CC12CO2.SC#CCOCl

| product | reaction energy (kJ/mol) | barrier (kJ/mol) |
|---|---|---|
| S=C=C(COCl)C[C@H]1C[C@]12CO2 | -218 ± 4 | 59 ± 4 |
| C=C1CC12CO2.S=C=CCOCl | -61 ± 4 | 166 ± 4 |

---

# C#CP1CC1=C.C[Si](N)(N)P

| product | reaction energy (kJ/mol) | barrier (kJ/mol) |
|---|---|---|
| C=C1CP1/C(=C\C)[Si](N)(N)P | -154 ± 3 | 278 ± 3 |
| C=C1CP1/C=C\N[Si](C)(N)P | -144 ± 3 | 327 ± 3 |